Loss of hydrogen bromide: 12 computed examples (gas phase, electronic energies; products apart; closed-shell steps only; machine-learned potential)

reaction energy in kcal/mol
CC(CBr)=C1CC1>>Br.C=C(C)C1=CC1  32.2 ± 0.5
CC(CCBr)(NN)C(=O)Cl>>Br.C=CC(C)(NN)C(=O)Cl  22.3 ± 0.7
CSOCS[C@@]1(Br)C[C@H]1C>>Br.CSOCSC1=C(C)C1  38.3 ± 0.7
C[C@@]1(Br)[C@@H](S)[C@@]1(O)CCl>>Br.CC1=C(S)C1(O)CCl  30.5 ± 0.6
FC(S)Br>>Br.FC=S  11.2 ± 0.3
CC1(C(O)Br)CC1>>Br.CC1(C=O)CC1  9.9 ± 0.5
C=C/C(C)=C(/CBr)OC>>Br.C=CC(=C)C(=C)OC  17.9 ± 0.7
CC(C)/C(F)=C(/S)Br>>Br.CC(C)C(F)=C=S  25.4 ± 0.6
CC(C)O[C@@](C)(Br)[C@H](C)Br>>Br.C/C(Br)=C(\C)OC(C)C  23.2 ± 0.8
CCC(C)(Br)NN>>Br.C/C=C(/C)NN  25.3 ± 0.5
CC(Br)C#CC#CO>>Br.C=CC#CC#CO  18.3 ± 0.6
C=C(Br)C(C)(O)CN>>Br.C#CC(C)(O)CN  30.4 ± 0.6